Computed reactions and their energies (electronic energies, gas phase; relative to separate molecules; products apart, ions in contact; closed-shell steps only; machine-learned potential, ±0.6 kcal/mol)

reactant: COCS(=O)(=O)Cl.NO
product: COCS(=O)(O)(Cl)ON
reaction energy: +31.4 kcal/mol

reactant: COCS(=O)(=O)Cl.NO
product: COCS(=O)(O)(Cl)NO
reaction energy: +36.9 kcal/mol

reactant: COCS(=O)(=O)Cl.NO
product: COCS(=O)(O)=[NH+]O.[Cl-]
reaction energy: +18.0 kcal/mol

---

reactant: C=C[C@@H]([C@H](C)O)[C@H](C)CCC
product: CCC[C@@H](C)[C@H]1CCO[C@H]1C
reaction energy: -9.2 kcal/mol

reactant: C=C[C@@H]([C@H](C)O)[C@H](C)CCC
product: C.C=C[C@@H](C=O)[C@H](C)CCC
reaction energy: +11.8 kcal/mol